Calculated reaction energies (gas phase, no zero-point energy; reactants and products apart; closed-shell steps only; machine-learned potential, ±0.6 kcal/mol)

C/C=C/N(C)P.FC(F)C1=CO1
  C[C@H]1[C@H](C(=O)C(F)F)[C@@H]1N(C)P   ΔE -95 kcal/mol
CNOC1CC=C1C
  C=C/C(C)=C/ONC   ΔE -11 kcal/mol  (ring opening)
  CC1=CCC1.CN=O   ΔE 19 kcal/mol
  C=N.CC1=CCC1O   ΔE -18 kcal/mol
CC(C)(C)[SH+]CN
  CC(C)(C)SC[NH3+]   ΔE -13 kcal/mol
CC(C=N)C=S.N=C1C=NCO1
  C/C(C=N)=C\S.N=C1C=NCO1   ΔE -7 kcal/mol  (hydrogen shift, carried by another molecule)
  C[C@H](C=S)/C=N/[C@]1(N)C=NCO1   ΔE -11 kcal/mol  (addition)
  C[C@H](C=N)[C@@H]1NC2=CN(CO2)S1   ΔE 43 kcal/mol  ([4+2] cycloaddition)
CC1CC(=S)C1
  CC1C=C(S)C1   ΔE 6 kcal/mol
C/N=C\C#CN
  C=NC=C=CN   ΔE 1 kcal/mol  ([1,5] hydrogen shift)